Computed reactions, easiest found (gas phase, electronic energies; reactants and products apart; closed-shell steps only; from a machine-learned potential)

reaction, barrier, reaction energy (kcal/mol)
C=C/C=C/OC.O=CCC(=O)F -> CO[C@H]1C=CC[C@H](CC(=O)F)O1 | 18.9 ± 0.9 | -32.1 ± 0.8
C=C/C=C/OC.O=CCC(=O)F -> CO/C=C/C(C)C(=O)CC(=O)F | 56.1 ± 1.0 | -27.7 ± 0.9
C=C/C=C/OC.O=CCC(=O)F -> CO/C=C/CCC(=O)CC(=O)F | 83.6 ± 0.9 | -25.4 ± 0.8
C1=CCC=C1.O=C(F)Cc1ccco1 -> O=C(F)CC1=C[C@H]2[C@@H](O1)[C@H]1C=C[C@@H]2C1 | 21.2 ± 1.1 | -14.8 ± 1.0
C1=CCC=C1.O=C(F)Cc1ccco1 -> F/C(=C\c1ccco1)OC1C=CCC1 | 34.1 ± 1.0 | 7.5 ± 1.0
C1=CCC=C1.O=C(F)Cc1ccco1 -> OC(F)(Cc1ccco1)C1C=CC=C1 | 36.1 ± 1.0 | -8.2 ± 1.0
C1=CCC=C1.O=C(F)Cc1ccco1 -> O=C(F)/C=C1/C=C[C@H]([C@H]2C=CCC2)O1 | 37.2 ± 2.2 | -14.6 ± 1.0
C1=CCC=C1.O=C(F)Cc1ccco1 -> O[C@](F)(Cc1ccco1)[C@H]1C=C=CC1 | 93.7 ± 1.1 | 56.5 ± 2.2
CC(C)(O)C(CN)CS -> C=C(C)C(CN)CS.O | 71.6 ± 0.6 | 15.2 ± 0.6
CC(C)(O)C(CN)CS -> C=S.CC(C)(O)CCN | 80.0 ± 0.6 | 26.6 ± 0.6
CC(C)(O)C(CN)CS -> CC(C)=O.NCCCS | 88.1 ± 0.6 | 10.4 ± 0.6
CC(C)(O)C(CN)CS -> C[C@H](CN)[C@](C)(O)CS | 101.9 ± 2.2 | 0.6 ± 0.6
CC(C)(O)C(CN)CS -> C=N.CC(C)(O)CCS | 108.2 ± 0.6 | 21.9 ± 0.6
C1=COCPC=1 -> C#CC=O.C=P | 31.3 ± 0.4 | 12.8 ± 0.4
C1=COCPC=1 -> C#CC=P.C=O | 34.5 ± 0.4 | 11.0 ± 0.4
C1=COCPC=1 -> C1=P2=C1COC2 | 44.1 ± 2.1 | -0.1 ± 0.4
C1=COCPC=1 -> C1=C2CP2CO1 | 44.7 ± 0.5 | -7.2 ± 0.4
C1=COCPC=1 -> C#CCPC=O | 50.7 ± 0.5 | -16.4 ± 0.4
C1=COCPC=1 -> C1O[C@H]2[C@H]3[C@@H]2P13 | 58.2 ± 2.0 | -23.7 ± 0.4
CP(C)CC(=O)F.c1c[nH]cn1 -> CP(C)CC(O)(F)n1ccnc1 | 54.5 ± 0.8 | -4.2 ± 0.8
CP(C)CC(=O)F.c1c[nH]cn1 -> CP(C)CC(O)(F)c1ncc[nH]1 | 69.6 ± 0.9 | -9.8 ± 0.8
NOCCOC(=O)Br -> O=C(Br)NOCCO | 50.1 ± 0.6 | -1.9 ± 0.6
NOCCOC(=O)Br -> C=CON.O=C(O)Br | 50.4 ± 0.6 | 13.5 ± 0.6